[2+2] cycloaddition, calculated reaction energy and barrier (electronic energies, gas phase; relative to separate molecules; closed-shell steps only)

reaction energy, barrier in kcal/mol
C=P(C)(C)C.O=C/C=C/C=O → CP1(C)(C)CC(/C=C/C=O)O1: -30.9 ± 0.8, -6.5 ± 0.8
C=P(C)(C)C.O=C/C=C/C=O → CP1(C)(C)CC(C=O)C1C=O: -17.2 ± 0.8, 2.3 ± 0.8
C=CC=O.C=P → O=CC1CCP1: -29.8 ± 0.4, 25.4 ± 2.0
C=P.O=C/C=C\Br → O=C[C@H]1PC[C@H]1Br: -33.3 ± 0.5, 29.6 ± 2.1
C=C(C)CS.N=C(N)C=C=O → C[C@]1(CS)C[C@@H](C(=N)N)C1=O: -26.4 ± 0.8, 51.6 ± 0.8
C#N.O=C/C=C/O → O=C[C@H]1C=N[C@@H]1O: 6.8 ± 0.5, 61.8 ± 0.5